Easiest reactions found, calculated (gas phase, no zero-point energy; relative to separate molecules; products apart, ions in contact; closed-shell steps only)

Reactant: BC(=O)OCC.CPC(C)C
Product: BP(C)C(C)C.CCOC=O
Barrier: 0.83 ± 0.03 eV
Reaction energy: -0.37 ± 0.03 eV

Reactant: BC(=O)OCC.CPC(C)C
Product: CCOC(=O)BC(C)C.CP
Barrier: 1.64 ± 0.03 eV
Reaction energy: -0.26 ± 0.03 eV

Reactant: C1=CCC=C1.C[Si](C)(Cl)CF
Product: C[Si](C)(Cl)[C@H](F)[C@@H]1C=CCC1
Barrier: 2.21 ± 0.09 eV
Reaction energy: -0.93 ± 0.03 eV

Reactant: C1=CCC=C1.C[Si](C)(Cl)CF
Product: C[Si@](Cl)(CF)C[C@H]1C=CCC1
Barrier: 2.42 ± 0.03 eV
Reaction energy: -0.68 ± 0.03 eV

Reactant: C1=CCC=C1.C[Si](C)(Cl)CF
Product: C[Si@](Cl)(CF)C[C@@H]1C=CCC1
Barrier: 2.42 ± 0.03 eV
Reaction energy: -0.68 ± 0.03 eV

Reactant: C1=CCC=C1.C[Si](C)(Cl)CF
Product: C[Si](C)(Cl)[C@H]1C=C[C@@H](CF)C1
Barrier: 2.79 ± 0.03 eV
Reaction energy: -1.10 ± 0.03 eV

Reactant: C1=CCC=C1.C[Si](C)(Cl)CF
Product: C[C@H]1C=CC[C@H]1[Si@](C)(Cl)CF
Barrier: 3.07 ± 0.03 eV
Reaction energy: -0.59 ± 0.03 eV

Reactant: C[C@H]1C[C@@H]2C[C@@]1(F)O2
Product: C=CCC(C)C(=O)F
Barrier: 1.86 ± 0.02 eV
Reaction energy: -0.93 ± 0.02 eV

Reactant: C[C@H]1C[C@@H]2C[C@@]1(F)O2
Product: C=C(F)C(C)CC=O
Barrier: 2.33 ± 0.03 eV
Reaction energy: -0.23 ± 0.02 eV

Reactant: C[C@H]1C[C@@H]2C[C@@]1(F)O2
Product: C[C@H]1C[C@@H](O)C=C1F
Barrier: 3.39 ± 0.03 eV
Reaction energy: -0.52 ± 0.02 eV

Reactant: C[C@H]1C[C@@H]2C[C@@]1(F)O2
Product: C[C@]12C[C@H](C[C@H]1F)O2
Barrier: 3.44 ± 0.03 eV
Reaction energy: 0.12 ± 0.02 eV

Reactant: Br.CC(=O)NC[Si](C)(C)Cl
Product: CC(=O)Br.C[Si](C)(Cl)CN
Barrier: 0.85 ± 0.03 eV
Reaction energy: 0.73 ± 0.03 eV

Reactant: Br.CC(=O)NC[Si](C)(C)Cl
Product: Br.C.C[Si](C)(Cl)CN=C=O
Barrier: 2.64 ± 0.03 eV
Reaction energy: 0.87 ± 0.03 eV

Reactant: C[Si](C)(Cl)COC(F)(F)F.NN
Product: COC(F)(F)F.C[Si](C)(Cl)NN
Barrier: 2.23 ± 0.04 eV
Reaction energy: -0.75 ± 0.04 eV

Reactant: C[Si](C)(Cl)COC(F)(F)F.NN
Product: C.C[Si](Cl)(COC(F)(F)F)NN
Barrier: 2.31 ± 0.04 eV
Reaction energy: -0.66 ± 0.04 eV

Reactant: CC#CC[Si](C)(C)Cl.O=CO
Product: CC(=C=C[Si](C)(C)Cl)C(O)O
Barrier: 1.54 ± 0.03 eV
Reaction energy: -0.05 ± 0.03 eV

Reactant: CC#CC[Si](C)(C)Cl.O=CO
Product: C=C(C(C)OC=O)[Si](C)(C)Cl
Barrier: 2.37 ± 0.03 eV
Reaction energy: -0.94 ± 0.03 eV

Reactant: CC#CC[Si](C)(C)Cl.O=CO
Product: CC#CC[Si](C)(Cl)CC=O.O
Barrier: 3.44 ± 0.03 eV
Reaction energy: 0.44 ± 0.03 eV

Reactant: Br.C[Si](C)(Cl)CC1CCC1
Product: C.C[Si](Cl)(Br)CC1CCC1
Barrier: 1.95 ± 0.03 eV
Reaction energy: -1.10 ± 0.03 eV

Reactant: Br.C[Si](C)(Cl)CC1CCC1
Product: CC(CCBr)C[Si](C)(C)Cl
Barrier: 2.56 ± 0.03 eV
Reaction energy: -1.03 ± 0.03 eV

Reactant: C[SiH2]OC[C@H]1C[C@H]1C
Product: C=C(CC)CO[SiH2]C
Barrier: 3.11 ± 0.09 eV
Reaction energy: -0.30 ± 0.02 eV

Reactant: C[SiH2]OC[C@H]1C[C@H]1C
Product: C[SiH2]O/C=C/C(C)C
Barrier: 3.16 ± 0.09 eV
Reaction energy: -0.40 ± 0.02 eV

Reactant: C[SiH2]OC[C@H]1C[C@H]1C
Product: CCC/C=C/O[SiH2]C
Barrier: 3.17 ± 0.09 eV
Reaction energy: -0.39 ± 0.02 eV

Reactant: C[SiH2]OC[C@H]1C[C@H]1C
Product: C=CC(C)CO[SiH2]C
Barrier: 3.37 ± 0.02 eV
Reaction energy: -0.27 ± 0.02 eV

Reactant: C[SiH2]OC[C@H]1C[C@H]1C
Product: C[SiH2]O[C@@H]1C[C@H](C)C1
Barrier: 3.56 ± 0.02 eV
Reaction energy: -0.27 ± 0.02 eV

Reactant: C[SiH2]OC[C@H]1C[C@H]1C
Product: C[C@H]1C[C@H]1C.C[SiH]=O
Barrier: 3.57 ± 0.02 eV
Reaction energy: 0.97 ± 0.03 eV

Reactant: CC[C@H]([C@@H](C)O)[C@@H](C)CC
Product: C=C[C@@H](CC)[C@@H](C)CC.O
Barrier: 3.15 ± 0.02 eV
Reaction energy: 0.53 ± 0.02 eV

Reactant: CC[C@H]([C@@H](C)O)[C@@H](C)CC
Product: C.CC[C@H](C)[C@@H](C=O)CC
Barrier: 3.96 ± 0.02 eV
Reaction energy: 0.36 ± 0.02 eV

Reactant: CB(C)/C=C(/N)C=O
Product: CB(C)CC(=N)C=O
Barrier: 2.80 ± 0.02 eV
Reaction energy: 0.20 ± 0.02 eV

Reactant: CN.C[Si](C)(Cl)C[N+](=O)[O-]
Product: C=[NH2+].C[Si](C)(Cl)CN([O-])O
Barrier: 2.17 ± 0.09 eV
Reaction energy: 2.05 ± 0.09 eV

Reactant: C#CC(=C)NC
Product: C#C/C(C)=N\C
Barrier: 2.58 ± 0.02 eV
Reaction energy: -0.29 ± 0.02 eV

Reactant: C#CC(=C)NC
Product: C#CC(=[CH-])[NH2+]C
Barrier: 2.92 ± 0.02 eV
Reaction energy: 2.61 ± 0.02 eV

Reactant: C#CC(=C)NC
Product: C#C[C-](C)[NH+]=C
Barrier: 3.25 ± 0.02 eV
Reaction energy: 0.83 ± 0.02 eV

Reactant: C#CC(=C)NC
Product: C=C1C=C1NC
Barrier: 4.80 ± 0.02 eV
Reaction energy: 0.68 ± 0.02 eV